Calculated barriers for different R in [R]NC(=O)O (loss of carbon dioxide) (gas phase, no zero-point energy; products apart; closed-shell steps only; lowest routes found; ±0.5 kcal/mol)

R = cyclopropyl: O=C(O)NC1CC1 → NC1CC1.O=C=O

| R | barrier (kcal/mol) | reaction energy (kcal/mol) |
|---|---|---|
| hydroxy | 41 | -2 |
| bromo | 41 | -4 |
| acetoxy | 41 | -3 |
| methoxy | 41 | -1 |
| tert-butyl | 42 | 4 |
| chloro | 42 | -5 |
| acetamido | 43 | -2 |
| dimethylamino | 43 | 3 |
| cyclopropyl | 43 | 4 |
| isopropyl | 43 | 5 |
| 2-hydroxyethyl | 44 | 4 |
| propargyl | 44 | 3 |
| cyclobutyl | 44 | 5 |
| ethyl | 44 | 6 |
| amino | 44 | 5 |
| aminomethyl | 44 | 6 |
| 2-oxopropyl | 44 | 5 |
| 4-aminophenyl | 45 | 3 |
| methylthio | 45 | 1 |
| carboxymethyl | 45 | 4 |
| trifluoromethoxy | 45 | -6 |
| phenyl | 46 | 2 |
| isopropenyl | 46 | 1 |
| oxiranyl | 46 | 1 |
| 4-fluorophenyl | 46 | 2 |
| trifluoromethyl | 46 | -6 |
| methylsulfonyl | 46 | -5 |
| 4-chlorophenyl | 46 | 1 |
| methoxymethyl | 46 | 4 |
| trimethylsilyl | 47 | 6 |
| 2-furyl | 47 | 1 |
| chloromethyl | 47 | 1 |
| cyano | 48 | -5 |
| difluoromethyl | 49 | -1 |
| fluoromethyl | 49 | 1 |
| silyl | 49 | 4 |
| acetyl | 53 | -2 |
| dihydroxyboryl | 54 | 7 |